Computed reactions and their energies (electronic energies, gas phase; products apart; ±0.7 kcal/mol)

CO[C:4]([CH:2](C(CN)=[CH2:1])[Cl:3])=[CH2:5]>>CO[C:4]1([Cl:3])[CH:2]=C(CN)[CH2:1][CH2:5]1
broken C2–Cl3; formed C1–C5, Cl3–C4
ΔE = -20.4 kcal/mol

CO[C:3]([CH:2](Cl)C(CN)=[CH2:1])=[CH2:4]>>CO[C:3]#[CH:4].NC/C([CH3:1])=[CH:2]/Cl
broken C2–C3, C4–H5; formed C1–H5
ΔE = 47.7 kcal/mol

C=C(OC)C(Cl)[C:1](=C)[CH2:2][NH2:3]>>C=C(OC)C(Cl)[CH:1]=C.[CH2:2]=[NH:3]
broken C1–C2, N3–H4; formed C1–H4
ΔE = 23.8 kcal/mol

* * *

C[C@@H](F)[N:1]([C@H](C)[SH:2])[C@H](C)Br>>CC(F)[NH+:1](C(C)Br)C(C)[S-:2]
broken S2–H3; formed N1–H3
ΔE = 29.7 kcal/mol

C[C@@H](F)N([C@H](C)Br)[C@H:1]([CH3:2])[SH:3]>>C[C@@H](F)N([C@H](C)Br)[CH:1]=[S:3].[CH4:2]
broken C1–C2, S3–H4; formed C2–H4
ΔE = 5.3 kcal/mol